Calculated relative energies of isomers, kcal/mol (electronic energies, gas phase; best shapes found)

C#C/C(CN)=C(/C)S  0.0
C#CC(CN)C(C)=S  1.4 ± 0.6
C#CC(CN)C(=C)S  5.0 ± 0.6

C/C(=C/[SiH3])NC#N  0.0
N=C1C/C(=C/[SiH3])N1  7.3 ± 0.5
NC1=N/C(=C\[SiH3])C1  10.1 ± 0.5
N=C1CC(C[SiH3])=N1  11.3 ± 0.5
[NH-]C1=C/C(=C/[SiH3])[NH2+]1  40.6 ± 0.5

CC(C)[C@@]1(F)C=N[C@@H](C=O)C1  0.0
CC1(C)OC[C@H]2C[C@]1(F)C=N2  1.6 ± 0.8
C=C(C)[C@@]1(F)C=N[C@@H](CO)C1  8.9 ± 0.8
CC1(C)OCC=CC1(F)C=N  12.3 ± 0.8
C=C1C(F)N=CCOC1(C)C  18.1 ± 0.8

CCC1=C(N=S)C(=O)C(C)C1  0.0
CC/C=C(/CC)C(=C=O)N=S  19.4 ± 2.1
C=C/C(CC)=C(/N=S)C(C)=O  22.4 ± 2.2